Isomers by computed energy, kJ/mol (electronic energies, gas phase; best shapes found; machine-learned potential, ±2 kJ/mol)

C=C(Cl)/C(=C/C)CCO ≈ C=C(Cl)/C(=C\C)CCO < C=C(Cl)C1(CC)CCO1
0, 0, 27

COS(=O)(=O)O < C[OH+]S(=O)(=O)[O-] < O=S1(O)(O)CO1
0, 64, 253